Calculated reaction energies (gas phase, electronic energies; relative to separate molecules; products apart, ions in contact; machine-learned potential, ±4 kJ/mol)

CC(=O)OP(O)(=[O:1])[OH:2].c1c[cH:3][cH:4]o1>>CC(=O)OP(O)([O:1][CH:4]1OC=C[CH2:3]1)=[O:2]
broken O2-H5; formed O1-C4, H5-C3
ΔE = -3 kJ/mol

O=P(O)(O)OC([CH3:1])=[O:2].c1c[cH:3][cH:4]o1>>O=P(O)(O)OC(=[CH2:1])[O:2][CH:4]1OC=C[CH2:3]1
broken C1-H5; formed O2-C4, H5-C3
ΔE = +81 kJ/mol


C#CCCC(=O)OP(=O)(O)[OH:1].c1c[cH:2][cH:3]o1>>C#CCCC(=O)OP(=O)(O)[O:1][CH:3]1OC=C[CH2:2]1
broken O1-H4; formed O1-C3, H4-C2
ΔE = 0 kJ/mol


C#CCC[C:1](OP(=O)(O)O)=[O:2].N[NH2:3]>>C#CCC[C:1](OP(=O)(O)O)([OH:2])[NH:3]N
broken N3-H4; formed C1-N3, O2-H4
ΔE = -40 kJ/mol

C#CC[CH2:1][C:2](=O)OP(=O)(O)O.N[NH2:3]>>C#CC[CH3:1].N[NH:3][C:2](=O)OP(=O)(O)O
broken C1-C2, N3-H4; formed C1-H4, C2-N3
ΔE = -51 kJ/mol


CC(=O)CCC(=O)O[P:1](O)(O)=[O:2].[N+](=[NH:3])=[N-:4]>>CC(=O)CCC(=O)O[P:1](O)(O)([OH:2])[N:4]=[N+]=[N-:3]
broken N3-H5; formed P1-N4, O2-H5
ΔE = +65 kJ/mol

CC(=O)CCC(=O)O[P:1](O)(O)=[O:2].[N+](=[NH:3])=[N-:4]>>CC(=O)CCC(=O)O[P:1]1(O)(O)[O:2][NH:3]N=[N:4]1
formed P1-N4, O2-N3
ΔE = +184 kJ/mol


CCC(=O)OP(O)(O)=[O:1].[BrH:2]>>CCC(=O)O[P+](O)(O)[OH:1].[Br-:2]
broken Br2-H3; formed O1-H3
ΔE = -29 kJ/mol

CC[C:1](=O)[O:2]P(=O)(O)O.[BrH:3]>>CC[C:1](=O)[Br:3].O=P(O)(O)[OH:2]
broken C1-O2, Br3-H4; formed C1-Br3, O2-H4
ΔE = +13 kJ/mol


O=C(CB(O)O)OP(O)(O)=[O:1].[ClH:2]>>O=C(CB(O)O)O[P+](O)(O)[OH:1].[Cl-:2]
broken Cl2-H3; formed O1-H3
ΔE = -4 kJ/mol

O=P(O)(O)O[C:1](CB(O)O)=[O:2].[ClH:3]>>O=P(O)(O)O[C:1](CB(O)O)([OH:2])[Cl:3]
broken Cl3-H4; formed C1-Cl3, O2-H4
ΔE = +12 kJ/mol